Computed reactions, easiest found (gas phase, electronic energies; reactants and products apart)

**C=CC1(Cl)CC1.CC(O)(F)[SiH3]**
  CC(F)([SiH3])OCCC1(Cl)CC1   energy change -15.1 ± 0.8 kcal/mol   activation energy 53.5 ± 0.8 kcal/mol


**C/C=C(\S)C(C)(O)Br**
  Br.C/C=C(\S)C(C)=O   energy change 6.9 ± 0.6 kcal/mol   activation energy 24.5 ± 0.6 kcal/mol
  Br.C=C(O)/C(S)=C/C   energy change 21.2 ± 0.6 kcal/mol   activation energy 26.6 ± 0.6 kcal/mol
  Br.CCC(=S)C(C)=O   energy change 10.2 ± 0.6 kcal/mol   activation energy 49.7 ± 0.6 kcal/mol
  C/C=C(\SBr)C(C)O   energy change 5.1 ± 0.6 kcal/mol   activation energy 58.4 ± 2.1 kcal/mol
  C/C=C(\S)C(O)CBr   energy change 6.5 ± 0.6 kcal/mol   activation energy 60.0 ± 0.6 kcal/mol


**CC1=CSC1O.NC1(OF)NO1**
  CC12OC(=N)[NH+]([O-])C1SC2O.F   energy change -92.0 ± 0.9 kcal/mol   activation energy 14.7 ± 0.9 kcal/mol